Isomers by computed energy, eV (gas phase, electronic energies; best shapes found; from a machine-learned potential, ±0.02 eV)

isomer,energy
[N-]=[N+]=NCON=O,0.00
[N-]=[N+]=NC[N+](=O)[O-],0.05
N#[N+]/N=C/N([O-])O,0.65
C=N/N=N\[N+](=O)[O-],1.36
C=[N+]([O-])ON=[N+]=[N-],2.40